Computed reactions and their energies (gas phase, no zero-point energy; products apart; closed-shell steps only; ±0.6 kcal/mol)

CC(C)[C@@H]1C=C[C@@H](C(N)=O)C=C1

| product | reaction energy (kcal/mol) | kind |
|---|---|---|
| CC(C)c1ccccc1.NC=O | -7.7 |  |
| CC(C)C1C=CCC=C1.N=C=O | 16.9 | loss of isocyanic acid |

---

C=C1SC(C)CC1=O

| product | reaction energy (kcal/mol) | kind |
|---|---|---|
| C=CCC(=O)C(C)=S | 21.0 |  |
| C=CCC(=O)C(=C)S | 21.7 |  |
| C=C(S)C(=O)/C=C/C | 17.6 |  |
| C=C1SC(C)C=C1O | 8.3 | [1,3] hydrogen shift |
| C=CSC(=C)C(=C)O | 33.6 |  |
| C/C=C/C(=O)C(C)=S | 16.4 |  |
| C=C1SCCCC1=O | 4.1 |  |